Calculated reaction energies (gas phase, no zero-point energy; reactants and products apart; machine-learned potential)

N[C@]1(N=O)N[C@H]1Cl

| product | reaction energy (eV) |
|---|---|
| NC(=N\[O-])/[NH+]=C/Cl | 0.17 ± 0.02 |
| NC1=NONC1Cl | -0.48 ± 0.02 |

---

Fc1cnc(Cl)[nH]1.S=C1CNN1S

| product | reaction energy (eV) |
|---|---|
| F[C@]12C=N[C@](Cl)(N1)S[C@]21CNN1S | -0.01 ± 0.04 |
| Fc1cnc(Cl)n1C1(S)CNN1S | -0.03 ± 0.04 |
| F[C@H]1NC(Cl)=N[C@@H]1SC1=CNN1S | -0.07 ± 0.04 |
| FC1=CNC(Cl)(N2CC(=S)N2S)N1 | -0.14 ± 0.04 |

---

CC(=O)/C(=C/N)C(C)C=S

| product | reaction energy (eV) |
|---|---|
| CC1=C2[C@H](C)[C@H](O1)S[C@H]2N | 1.70 ± 0.03 |
| CC1=C2[C@H](N)S[C@@H](O1)[C@@H]2C | 1.78 ± 0.03 |
| C.CC(=O)/C(C=N)=C\C=S | 1.01 ± 0.03 |
| CC1=C(CN)C(C)C(=S)O1 | -0.16 ± 0.03 |

---

CCN/C(SC)=C(\N)S

| product | reaction energy (eV) |
|---|---|
| CCN/C(SC)=C(\[NH3+])[S-] | 0.68 ± 0.03 |
| CCNC(SC)C(N)=S | -0.63 ± 0.03 |
| C.CCNC(=S)C(N)=S | -0.98 ± 0.03 |
| C=C.CSC(=N)C(N)S | 0.79 ± 0.03 |

---

CNC1C=CC=C1C

| product | reaction energy (eV) |
|---|---|
| CNC1=CC=CC1C | -0.28 ± 0.02 |
| CNC1(C)C=CC=C1 | 0.07 ± 0.02 |
| C=N.CC1=CCC=C1 | 0.59 ± 0.02 |
| C=C1C=CCC1NC | 0.00 ± 0.02 |

---

SC(Cl)CCl

| product | reaction energy (eV) |
|---|---|
| Cl.S=CCCl | 0.71 ± 0.02 |
| Cl.S/C=C/Cl | 0.74 ± 0.02 |
| Cl.ClC1CS1 | 0.69 ± 0.02 |
| C=C(S)Cl.Cl | 0.76 ± 0.02 |
| CC(=S)Cl.Cl | 0.38 ± 0.02 |